Calculated barriers (gas phase, no zero-point energy; relative to separate molecules; machine-learned potential, ±0.8 kcal/mol)

reactant: N#Cc1ccc(C[N:1]=[C:2]=S)cc1.c1n[cH:4][nH][cH:3]1
product: N#Cc1ccc(C[N:1]2[C:2](=S)[C@@H:4]3N=C[C@H:3]2N3)cc1
bonds: formed N1–C3, C2–C4
barrier: 34.4 kcal/mol


reactant: CP(C)C[N:1]=[C:2]=S.c1n[cH:4][nH][cH:3]1
product: CP(C)C[N:1]1[C:2](=S)[C@H:4]2N=C[C@@H:3]1N2
bonds: formed N1–C3, C2–C4
barrier: 39.6 kcal/mol

reactant: CP(C)[CH2:1]N=[C:2]=S.c1n[cH:4][cH:3][nH]1
product: CP(C)/[CH:1]=N\[C:2](=S)[CH:3]1NC=N[CH2:4]1
bonds: broken C1–H5; formed C2–C3, H5–C4
barrier: 44.2 kcal/mol

reactant: CP(C)C[N:1]=[C:2]=S.c1n[cH:3]c[nH:4]1
product: CP(C)C[NH:1][C:2](=S)[CH:3]1C=[N:4]C=N1
bonds: broken N4–H5; formed N1–H5, C2–C3
barrier: 46.6 kcal/mol

reactant: CP(C)[CH2:1]N=C=S.c1n[cH:3][nH][cH:2]1
product: CP(C)[C@H:1](N=C=S)[C@@H:2]1C=N[CH2:3]N1
bonds: broken C1–H4; formed C1–C2, H4–C3
barrier: 57.9 kcal/mol

reactant: CP(C)[CH2:1]N=[C:2]=S.c1n[cH:4][cH:3][nH]1
product: CP(C)/[CH:1]=N/[C:2](=S)[CH:4]1N=CN[CH2:3]1
bonds: broken C1–H5; formed C2–C4, H5–C3
barrier: 58.6 kcal/mol

reactant: CP(C)[CH2:1]N=C=S.c1n[cH:3][nH][cH:2]1
product: CP(C)[C@H:1](N=C=S)[C@H:3]1N=C[CH2:2]N1
bonds: broken C1–H4; formed C1–C3, H4–C2
barrier: 59.6 kcal/mol